Computed reactions, easiest found (gas phase, no zero-point energy; products in contact; closed-shell steps only; ±0.5 kcal/mol)

reactant: [NH2+]=CCCC(=O)O
product: N/C=C\CC(O)=[OH+]
barrier: 29 kcal/mol
reaction energy: 25 kcal/mol

reactant: [NH2+]=CCCC(=O)O
product: [NH3+]C1CC=C(O)O1
barrier: 47 kcal/mol
reaction energy: 28 kcal/mol

reactant: [NH2+]=CCCC(=O)O
product: O.[NH2+]=CCC=C=O
barrier: 80 kcal/mol
reaction energy: 36 kcal/mol

reactant: [NH2+]=CCCC(=O)O
product: C#[NH+].CCC(=O)O
barrier: 81 kcal/mol
reaction energy: 38 kcal/mol

reactant: [NH2+]=CCCC(=O)O
product: CCC=[NH2+].O=C=O
barrier: 85 kcal/mol
reaction energy: -7 kcal/mol

reactant: C=C=CN(C)[C@@]1(CO)C[C@H]1C
product: C=C=CN(C)C(C=O)C(C)C
barrier: 58 kcal/mol
reaction energy: -12 kcal/mol

reactant: C=C=CN(C)[C@@]1(CO)C[C@H]1C
product: C=C1CN(C)[C@@]2(CO1)C[C@H]2C
barrier: 63 kcal/mol
reaction energy: -23 kcal/mol